Calculated reactions, lowest barriers found (gas phase, electronic energies; relative to separate molecules; products apart, ions in contact; closed-shell steps only; machine-learned potential)

C=CC(=C)OC.CN=C=O
→ C/N=C1\CC(OC)=CCO1: Ea = 154 ± 3 kJ/mol   energy change -22 ± 3 kJ/mol
→ C=NC(=O)C(C)C(=C)OC: Ea = 171 ± 3 kJ/mol   energy change -33 ± 3 kJ/mol
→ C=CC(CC(=O)N=C)OC: Ea = 173 ± 3 kJ/mol   energy change -12 ± 3 kJ/mol
→ COC1=CCC(=O)N(C)C1: Ea = 195 ± 3 kJ/mol   energy change -133 ± 3 kJ/mol
→ C=C=C(C/C(O)=N\C)OC: Ea = 211 ± 3 kJ/mol   energy change 53 ± 3 kJ/mol
→ CO/C(C)=C/CCN=C=O: Ea = 223 ± 9 kJ/mol   energy change -98 ± 3 kJ/mol

C=CC(=C)OC.O=C=NCCO
→ COC1=CCN(CCO)C(=O)C1: Ea = 115 ± 4 kJ/mol   energy change -144 ± 4 kJ/mol
→ C=C(CCC(CO)N=C=O)OC: Ea = 354 ± 4 kJ/mol   energy change -90 ± 4 kJ/mol

C=CC(=C)OC.CC#CCN=C=O
→ CC#CCN1CC=C(OC)CC1=O: Ea = 129 ± 4 kJ/mol   energy change -141 ± 4 kJ/mol

C=CC(=C)OC.COCN=C=O
→ C=CC(CC(=O)/N=C\OC)OC: Ea = 148 ± 4 kJ/mol   energy change -34 ± 4 kJ/mol

C=CN(C)C.O=C=NCCC(=O)O
→ CN(C)CCOC(=O)CCN=C=O: Ea = 250 ± 4 kJ/mol   energy change -39 ± 4 kJ/mol

C=CN(C)C.O=C=NCCCl
→ CC(C(=O)/N=C/CCl)N(C)C: Ea = 186 ± 3 kJ/mol   energy change -27 ± 3 kJ/mol
→ CN(C)C(Cl)CCCN=C=O: Ea = 233 ± 3 kJ/mol   energy change -111 ± 3 kJ/mol
→ O=C=NCCCl.[CH2-]/[N+](C)=C\C: Ea = 239 ± 3 kJ/mol   energy change 110 ± 3 kJ/mol
→ C=C=[N+](C)C.[O-]/C=N\CCCl: Ea = 260 ± 3 kJ/mol   energy change 220 ± 3 kJ/mol
→ C[N+](C)=CCCCCl.N#C[O-]: Ea = 312 ± 3 kJ/mol   energy change -9 ± 3 kJ/mol

C=CN(C)C.CN(C)CN=C=O
→ CN(C)C1C[N+](C)(C)CN=C1[O-]: Ea = 186 ± 4 kJ/mol   energy change 40 ± 4 kJ/mol

C=CN(C)C.CN=C=O
→ C=NC(=O)C(C)N(C)C: Ea = 177 ± 3 kJ/mol   energy change -20 ± 3 kJ/mol
→ CN(C)CCCN=C=O: Ea = 301 ± 9 kJ/mol   energy change -91 ± 3 kJ/mol